Calculated reactions (electronic energies, gas phase; relative to separate molecules)

{
  "reactant": "C=COC.NC/C=C/O",
  "reactions_kj_mol": [
    {
      "product": "CO[C@H](C)[C@H](C=O)CN",
      "barrier": 121,
      "error": 3,
      "type": "addition"
    },
    {
      "product": "CO[C@H](C)[C@@H](C=O)CN",
      "barrier": 128,
      "error": 3,
      "type": "addition"
    },
    {
      "product": "COC(C)O/C=C/CN",
      "barrier": 180,
      "error": 3,
      "type": "addition"
    },
    {
      "product": "COC(C)NC/C=C/O",
      "barrier": 225,
      "error": 3,
      "type": "addition"
    },
    {
      "product": "COCCO/C=C/CN",
      "barrier": 266,
      "error": 3,
      "type": "addition"
    }
  ]
}

{
  "reactant": "CNC1C=C=NC(=O)O1",
  "reactions_kj_mol": [
    {
      "product": "CN/C=C/C#N.O=C=O",
      "barrier": 2,
      "error": 3,
      "type": "retro-[4+2] cycloaddition"
    },
    {
      "product": "C#CN=C=O.CNC=O",
      "barrier": 73,
      "error": 3,
      "type": "retro-[4+2] cycloaddition"
    }
  ]
}

{
  "reactant": "NC(=O)C1=C=CCCS1",
  "reactions_kj_mol": [
    {
      "product": "N=C([O-])C1=[S+]CCC=C1",
      "barrier": 133,
      "error": 3,
      "type": "[1,4] hydrogen shift"
    },
    {
      "product": "C#CC(=S)C(N)=O.C=C",
      "barrier": 196,
      "error": 3,
      "type": "retro-[4+2] cycloaddition"
    },
    {
      "product": "N=C(O)C1=C=CCCS1",
      "barrier": 208,
      "error": 3,
      "type": "[1,3] hydrogen shift"
    },
    {
      "product": "NC(=O)C#CCCC=S",
      "barrier": 219,
      "error": 3
    },
    {
      "product": "N=C([O-])C1=C2CCC[S+]21",
      "barrier": 298,
      "error": 3
    }
  ]
}

{
  "reactant": "C=C/C=C\\OC.CP(C)/C=C/O",
  "reactions_kj_mol": [
    {
      "product": "CO[C@H]1C=CC[C@@H](P(C)C)[C@@H]1O",
      "barrier": 122,
      "error": 4,
      "type": "[4+2] cycloaddition"
    }
  ]
}

{
  "reactant": "CC1=C(Cl)CC=C=C1",
  "reactions_kj_mol": [
    {
      "product": "C#C/C=C(/C)C(=C)Cl",
      "barrier": 114,
      "error": 2,
      "type": "ring opening"
    },
    {
      "product": "CC1=CC2=CCC12Cl",
      "barrier": 207,
      "error": 2,
      "type": "ring closure (ring of 4)"
    },
    {
      "product": "CC1=CC#CCC1Cl",
      "barrier": 217,
      "error": 2,
      "type": "[1,5] hydrogen shift"
    }
  ]
}

{
  "reactant": "CC(=O)/C=C/O.c1cc[nH]c1",
  "reactions_kj_mol": [
    {
      "product": "CC(=O)[C@H](C=O)[C@H]1CC=CN1",
      "barrier": 102,
      "error": 3,
      "type": "addition"
    },
    {
      "product": "CC(=O)[C@H]1[C@H](O)[C@H]2C=C[C@@H]1N2",
      "barrier": 120,
      "error": 3,
      "type": "[4+2] cycloaddition"
    },
    {
      "product": "CC(O)(/C=C/O)n1cccc1",
      "barrier": 195,
      "error": 3,
      "type": "addition"
    },
    {
      "product": "C=C(/C=C/O)OC1C=CNC1",
      "barrier": 224,
      "error": 3,
      "type": "addition"
    },
    {
      "product": "CC(=O)/C(=C/O)C1C=CCN1",
      "barrier": 229,
      "error": 3,
      "type": "addition"
    }
  ]
}

{
  "reactant": "C=C(C)/C=C/O.C=CO",
  "reactions_kj_mol": [
    {
      "product": "CC1=C[C@H](O)C[C@@H](O)C1",
      "barrier": 117,
      "error": 2,
      "type": "[4+2] cycloaddition"
    },
    {
      "product": "CC1=C[C@H](O)[C@@H](O)CC1",
      "barrier": 121,
      "error": 2,
      "type": "[4+2] cycloaddition"
    },
    {
      "product": "CC(C)(/C=C/O)CC=O",
      "barrier": 123,
      "error": 2,
      "type": "addition"
    },
    {
      "product": "C=C(C)CC=O.CC=O",
      "barrier": 137,
      "error": 2
    },
    {
      "product": "C=COC(C)(C)/C=C/O",
      "barrier": 190,
      "error": 2,
      "type": "addition"
    }
  ]
}

{
  "reactant": "C[SiH2]CCOC=S",
  "reactions_kj_mol": [
    {
      "product": "C=C[SiH2]C.O=CS",
      "barrier": 186,
      "error": 2
    },
    {
      "product": "C=C.C[SiH2]OC=S",
      "barrier": 187,
      "error": 2,
      "type": "loss of ethylene"
    },
    {
      "product": "C=C[SiH2]C.OC=S",
      "barrier": 275,
      "error": 2
    },
    {
      "product": "C=S.C[SiH2]CC=O",
      "barrier": 299,
      "error": 2
    }
  ]
}

{
  "reactant": "O/C=C\\[SiH3].Oc1ccccc1",
  "reactions_kj_mol": [
    {
      "product": "O=C1C=CC=C[C@H]1[C@H](O)C[SiH3]",
      "barrier": 139,
      "error": 3,
      "type": "addition"
    },
    {
      "product": "O[C@H]1[C@@H]2C=C[C@@](O)(C=C2)[C@H]1[SiH3]",
      "barrier": 165,
      "error": 3,
      "type": "[4+2] cycloaddition"
    },
    {
      "product": "O[C@H]1[C@@H]([SiH3])[C@@H]2C=C[C@@]1(O)C=C2",
      "barrier": 170,
      "error": 3,
      "type": "[4+2] cycloaddition"
    },
    {
      "product": "O=C[C@H]([SiH3])[C@H]1C=CC=C(O)C1",
      "barrier": 185,
      "error": 3,
      "type": "addition"
    },
    {
      "product": "O=C[C@H]([SiH3])[C@@]1(O)C=CC=CC1",
      "barrier": 197,
      "error": 3,
      "type": "addition"
    },
    {
      "product": "O=C[C@H]([SiH3])[C@@H]1C=CC(O)=CC1",
      "barrier": 198,
      "error": 3,
      "type": "addition"
    },
    {
      "product": "O/C=C\\[SiH2][C@@H]1C=C[C@@H](O)C=C1",
      "barrier": 204,
      "error": 3,
      "type": "addition"
    }
  ]
}

{
  "reactant": "C/C(N)=C(/C)C(=O)C#CF",
  "reactions_kj_mol": [
    {
      "product": "C=C(N)/C(C)=C(\\O)C#CF",
      "barrier": 116,
      "error": 3,
      "type": "[1,5] hydrogen shift"
    },
    {
      "product": "C=C(C(C)=[NH2+])C([O-])=C=CF",
      "barrier": 198,
      "error": 3,
      "type": "[1,5] hydrogen shift"
    },
    {
      "product": "CC(=N)C1(C)C(=O)/C1=C\\F",
      "barrier": 235,
      "error": 3
    },
    {
      "product": "C=C([NH3+])/C(C)=C(\\[O-])C#CF",
      "barrier": 331,
      "error": 3,
      "type": "[1,3] hydrogen shift"
    }
  ]
}

{
  "reactant": "COCC1=NNN1OC",
  "reactions_kj_mol": [
    {
      "product": "COC/C(N=N)=N\\OC",
      "barrier": 52,
      "error": 3,
      "type": "ring opening"
    },
    {
      "product": "COCC#N.CON=N",
      "barrier": 164,
      "error": 9,
      "type": "retro-[2+2] cycloaddition"
    },
    {
      "product": "C=O.COCC1=NNN1",
      "barrier": 186,
      "error": 3,
      "type": "loss of formaldehyde"
    },
    {
      "product": "C=C1NNN1OC.C=O",
      "barrier": 240,
      "error": 3,
      "type": "loss of formaldehyde"
    }
  ]
}

{
  "reactant": "C=CC/C=C/O.P",
  "reactions_kj_mol": [
    {
      "product": "C=CCCC(O)P",
      "barrier": 187,
      "error": 2,
      "type": "addition"
    },
    {
      "product": "CC(P)C/C=C/O",
      "barrier": 187,
      "error": 2,
      "type": "addition"
    },
    {
      "product": "O/C=C/CCCP",
      "barrier": 199,
      "error": 2,
      "type": "addition"
    },
    {
      "product": "C=CCC(P)CO",
      "barrier": 213,
      "error": 2,
      "type": "addition"
    }
  ]
}